Easiest reactions found, calculated (gas phase, no zero-point energy; products apart; closed-shell steps only; ±0.019 eV)

CCSCCCl

| product | barrier (eV) | reaction energy (eV) | kind |
|---|---|---|---|
| C=CSCC.Cl | 2.67 | 0.75 | loss of hydrogen chloride |
| C=C.SCCCl | 3.07 | 1.09 | loss of ethylene |
| C=CCl.CCS | 3.48 | 1.06 |  |